Computed barriers and reaction energies (gas phase, no zero-point energy; products apart; closed-shell steps only)

C[C:1](C)([SiH3:2])[C:3](C)(CN)[OH:4]>>C[C:1](C)=[C:3](C)CN.[SiH3:2][OH:4]
broken C1–Si2, C3–O4; formed Si2–O4
Ea = 37.0 ± 0.6 kcal/mol, energy change -7.3 ± 0.6 kcal/mol

CC(O)(C[NH2:2])C(C)(C)[SiH3:1]>>CC1(O)C[NH:2][SiH2:1]C1(C)C.[H:3][H:4]
broken Si1–H3, N2–H4; formed Si1–N2, H3–H4
Ea = 49.6 ± 0.7 kcal/mol, energy change -0.6 ± 0.6 kcal/mol

CC(C)([SiH3])[C:1](CN)([CH3:2])[OH:3]>>CC(C)([SiH3])[C:1](CN)=[CH2:2].[OH2:3]
broken C1–O3, C2–H4; formed O3–H4
Ea = 68.7 ± 0.6 kcal/mol, energy change +16.0 ± 0.6 kcal/mol

CC(C)([SiH3])[C:1](CN)([CH3:2])[OH:3]>>CC(C)([SiH3])[C:1](CN)=[O:3].[CH4:2]
broken C1–C2, O3–H4; formed C2–H4
Ea = 83.5 ± 0.6 kcal/mol, energy change +6.6 ± 0.6 kcal/mol

C[C:1](C)([SiH3])[C:2](C)(CN)[OH:3]>>C[C:2](CN)=[O:3].C[CH:1](C)[SiH3]
broken C1–C2, O3–H4; formed C1–H4
Ea = 84.0 ± 0.6 kcal/mol, energy change +10.1 ± 0.6 kcal/mol

CC(C)([SiH3])[C:1](C)([OH:2])[CH2:3]N>>CC(C)([SiH3])[C:1](C)=[O:2].N[CH3:3]
broken C1–C3, O2–H4; formed C3–H4
Ea = 90.9 ± 0.6 kcal/mol, energy change +10.8 ± 0.6 kcal/mol

N=[C:2]=C(N)[BH2:1]>>N=[CH:2]C(N)=[BH:1]
broken B1–H3; formed C2–H3
Ea = 26.1 ± 0.3 kcal/mol, energy change +17.7 ± 0.3 kcal/mol

NC(=C=[NH:2])[BH2:1]>>[NH2+]=C(C#[N:2])[BH3-:1]
broken N2–H3; formed B1–H3
Ea = 55.3 ± 0.4 kcal/mol, energy change -3.1 ± 0.4 kcal/mol

BC(=C=[NH:2])[NH2:1]>>BC(C#[N:2])=[NH:1].[H:3][H:4]
broken N1–H3, N2–H4; formed H3–H4
Ea = 83.5 ± 0.5 kcal/mol, energy change +22.3 ± 0.4 kcal/mol

CC[C@H](C)[C@:1](C(=O)Cl)([CH3:2])[Cl:3]>>CCC(C)[C:1](C(=O)Cl)=[CH2:2].[ClH:3]
broken C1–Cl3, C2–H4; formed Cl3–H4
Ea = 56.3 ± 0.7 kcal/mol, energy change +15.0 ± 0.7 kcal/mol

C[C@@H](C[CH3:1])[C@](C)(Cl)[C:2](=O)[Cl:3]>>C[C@H]1C[CH2:1][C:2](=O)[C@@]1(C)Cl.[ClH:3]
broken C1–H4, C2–Cl3; formed C1–C2, Cl3–H4
Ea = 61.0 ± 0.7 kcal/mol, energy change +1.1 ± 0.7 kcal/mol

CC[C@H:1](C)[C@@:2](C)(C(=O)Cl)[Cl:3]>>CC/[C:1](C)=[C:2](\C)C(=O)Cl.[ClH:3]
broken C1–H4, C2–Cl3; formed Cl3–H4
Ea = 61.3 ± 0.7 kcal/mol, energy change +13.6 ± 0.7 kcal/mol

CC[C@H](C)[C@@:1](Cl)([CH3:2])[C:3](=O)[Cl:4]>>CCC(C)[C:1](Cl)=[CH2:2].[ClH:4].[O+]#[C-:3]
broken C1–C3, C2–H5, C3–Cl4; formed Cl4–H5
Ea = 63.1 ± 0.7 kcal/mol, energy change +25.1 ± 0.7 kcal/mol

CC1=C(C)[C:2](=O)[CH:1]1P>>CC(/C(C)=[CH:1]\P)=[C:2]=O
broken C1–C2
Ea = 27.1 ± 0.6 kcal/mol, energy change +6.3 ± 0.6 kcal/mol

CC1=C(C)[C:3](=O)[CH:1]1[PH2:2]>>C/C(=C(\C)[CH:3]=O)[CH:1]=[PH:2]
broken C1–C3, P2–H4; formed C3–H4
Ea = 64.2 ± 0.6 kcal/mol, energy change +2.2 ± 0.6 kcal/mol

CC1=C([CH3:1])C(P)C1=[O:2]>>CC1=C([OH:2])C(P)C1=[CH2:1]
broken C1–H3; formed O2–H3
Ea = 89.5 ± 0.6 kcal/mol, energy change +16.0 ± 0.6 kcal/mol

CC1=C(C)[CH:1](P)C1=[O:2]>>CC1=C(C)[C:1](P)=C1[OH:2]
broken C1–H3; formed O2–H3
Ea = 90.7 ± 0.6 kcal/mol, energy change +42.9 ± 0.6 kcal/mol